Calculated relative energies of isomers, eV (gas phase, no zero-point energy; best shapes found; ±0.03 eV)

isomer,energy
C=CC(C)N(C=C)C=C=O,0.00
C#CO/N=C/CC/C=C/C,2.11
C#CON(C=C)C(C)C=C,2.77
C=CC(C)[N+]1(C=C)C=[C-]O1,4.43

---

isomer,energy
CC12CCOP1S2,0.00
CC1=CCOP1S,0.29
C/C=C/COP=S,0.47
CC1=POCC1S,1.03
C/C(=C/CO)P=S,1.43

---

isomer,energy
C#CC(=O)C(Cl)(CC)CC=O,0.00
CCC(Cl)=C=C=COCC=O,1.06
C=C(Cl)C(=C=CC)OC1CO1,1.43
C=C=C(OC1CO1)/C(Cl)=C/C,1.45
C#C/C(OC1CO1)=C(/Cl)CC,1.53
C#C[C@]1(O[C@@H]2CO2)CC[C@@H]1Cl,1.68

---

isomer,energy
FPC1=CC(=S)C(F)C1,0.00
FPC1=C[C@H](F)[C@@H]2S[C@H]12,0.25
FPC1=CC(F)C=C1S,0.31
F/C=C/C(=C\C=S)PF,0.91

---

isomer,energy
FC(F)N1C=CCC1,0.00
F/C=N/C=C\CCF,0.62
FC(F)[NH+]1C=C[CH-]C1,2.45

---

isomer,energy
CC1=CC(=O)C(=S)C1(C)Cl,0.00
CC1=CC23O[S+]2C3(C)[C-]1Cl,2.00
CC1=C2[S+]3OC23[CH-]C1(C)Cl,2.09
CC1=CC23O[S+]2C3(Cl)[C-]1C,2.18
CC1=CC23O[S+]2[C-]3C1(C)Cl,2.20